Calculated reaction path (electronic energies, gas phase; from a machine-learned potential, ±7 kJ/mol)

O=C1NC(=O)[C@H](c2cccs2)[C@@H]1[C@@H]1CO1 → CC(=O)[C@@H]1C(=O)NC(=O)[C@@H]1c1cccs1

Reactant (Å):
O -1.694 -1.460 2.055
C -0.796 -1.639 1.276
N -0.530 -2.830 0.620
C 0.468 -2.744 -0.330
O 0.900 -3.660 -0.980
C 0.841 -1.267 -0.454
C 0.310 -0.673 0.871
C 0.213 -0.822 -1.759
C -0.253 0.519 -2.098
O -1.178 -0.517 -1.726
C -0.025 0.780 0.965
C 0.888 1.802 1.008
C 0.284 3.085 1.023
C -1.081 3.006 1.003
S -1.629 1.389 0.980
H -1.056 -3.673 0.788
H 1.923 -1.182 -0.543
H 1.096 -0.864 1.611
H 0.504 -1.470 -2.582
H -0.165 1.332 -1.394
H -0.292 0.790 -3.146
H 1.956 1.635 1.015
H 0.830 4.014 1.058
H -1.792 3.814 1.030

Transition state (Å), 235 kJ/mol above it:
O -1.391 -1.506 2.362
C -0.639 -1.675 1.440
N -0.489 -2.859 0.735
C 0.297 -2.757 -0.392
O 0.543 -3.648 -1.165
C 0.729 -1.304 -0.509
C 0.378 -0.692 0.864
C -0.109 -0.685 -1.645
C 0.272 0.691 -2.018
O -1.435 -0.775 -1.488
C -0.019 0.746 0.898
C 0.839 1.812 1.025
C 0.177 3.063 0.992
C -1.178 2.920 0.857
S -1.648 1.284 0.765
H -1.017 -3.688 0.957
H 1.789 -1.246 -0.747
H 1.257 -0.797 1.507
H 0.132 -1.263 -2.571
H -0.431 1.485 -1.808
H 1.014 0.854 -2.791
H 1.907 1.691 1.138
H 0.673 4.016 1.074
H -1.925 3.696 0.817

Product (Å), at -124 kJ/mol:
O -1.140 -1.483 2.584
C -0.532 -1.676 1.567
N -0.504 -2.861 0.854
C 0.130 -2.780 -0.371
O 0.308 -3.693 -1.132
C 0.518 -1.324 -0.576
C 0.415 -0.714 0.845
C -0.507 -0.686 -1.518
C 0.008 0.361 -2.457
O -1.670 -1.006 -1.446
C 0.086 0.737 0.961
C 1.000 1.754 1.062
C 0.398 3.039 1.105
C -0.964 2.969 1.038
S -1.517 1.356 0.930
H -0.987 -3.689 1.161
H 1.521 -1.250 -0.991
H 1.381 -0.860 1.336
H 0.778 -0.068 -3.100
H -0.807 0.755 -3.056
H 0.472 1.161 -1.876
H 2.065 1.580 1.111
H 0.946 3.965 1.191
H -1.674 3.778 1.068

Bond lengths, start to saddle to product (Å; atoms in order): C8–H19 1.09, 1.12, 2.13; C9–O10 1.44, 2.31, 2.39; C9–H19 2.18, 2.03, 1.09